[R]CO with isoprene (addition): computed barriers for 7 substituents R (gas phase, electronic energies; relative to separate molecules; lowest routes found; machine-learned potential)

R = chloro: C=CC(=C)C.OCCl → C=C(C)C(C)OCCl

| R | barrier (kcal/mol) | reaction energy (kcal/mol) |
|---|---|---|
| fluoro | 44.9 ± 0.6 | -17.4 ± 0.6 |
| trifluoromethoxy | 47.5 ± 0.8 | -14.1 ± 0.8 |
| chloro | 48.8 ± 0.6 | -16.3 ± 0.6 |
| cyanomethyl | 50.2 ± 0.7 | -15.6 ± 0.7 |
| mercapto | 50.2 ± 0.6 | -15.6 ± 0.6 |
| H | 52.0 ± 0.3 | -15.8 ± 0.3 |
| hydroxymethyl | 54.8 ± 0.4 | -12.9 ± 0.4 |